Calculated relative energies of isomers, kJ/mol (electronic energies, gas phase; best shapes found; ±3 kJ/mol)

| isomer | energy |
|---|---|
| CC(C)C1=COC(S)C1 | 0 |
| CC(C)C(C=O)CC=S | 12 |
| C/C(=C\OC=S)C(C)C | 28 |
| CC(C)/C(=C/O)CC=S | 41 |